Calculated relative energies of isomers, eV (gas phase, no zero-point energy; best shapes found; from a machine-learned potential, ±0.03 eV)

| isomer | energy |
|---|---|
| CCC1=C(O)NC1=N | 0.00 |
| C/C=C(\[C]N)C(=N)O | 0.52 |
| C/C=C1/[C@@]2(O)N[C@@]12N | 2.05 |

| isomer | energy |
|---|---|
| C=C(C)C/C(C)=C\C(N)=O | 0.00 |
| C=C(C)C/C(C)=C/C(N)=O | 0.05 |
| C=C1CC(C)(/C=C(/N)O)C1 | 1.41 |